CC(=O)CC(C)Cl with 6 partners: lowest computed barriers found (electronic energies, gas phase; relative to separate molecules; ±0.7 kcal/mol)

- formic acid → C[C@H](Cl)C[C@@](C)(O)OC=O (barrier 13 kcal/mol, reaction energy -8 kcal/mol)
- hydrogen chloride → C[C@H](Cl)C[C@@](C)(O)Cl (barrier 24 kcal/mol, reaction energy -10 kcal/mol)
- phosphine → CC(Cl)CC1(C)O[PH3]1 (barrier 33 kcal/mol, reaction energy 28 kcal/mol)
- methyl vinyl ether → C=C(C[C@H](C)Cl)O[C@H](C)OC (barrier 39 kcal/mol, reaction energy -7 kcal/mol)
- hydrogen cyanide → C/C(=C\C(C)Cl)OC=N (barrier 41 kcal/mol, reaction energy 4 kcal/mol)
- pyrrole → C[C@H](Cl)C[C@@](C)(O)[C@@H]1C=CN=C1 (barrier 43 kcal/mol, reaction energy 8 kcal/mol)